Computed reactions and barriers (electronic energies, gas phase; reactants and products apart; closed-shell steps only; machine-learned potential, ±0.7 kcal/mol)

CSCNC[O:3][NH:2][CH3:1]>>CSCNC[OH:3].[CH2:1]=[NH:2]
broken C1–H4, N2–O3; formed O3–H4
barrier 60.6 kcal/mol   ΔE = -18.2 kcal/mol

Cl[C@@H]1C[C@H]1[OH:5].O=[C:1]=C[CH2:4][N+:3]#[C-:2]>>O=[C:1](C=[CH2:4])[O:5][C@@H]1C[C@H]1Cl.[CH:2]#[N:3]
broken N3–C4, O5–H6; formed C1–O5, C2–H6
barrier 27.2 kcal/mol   ΔE = -33.7 kcal/mol